Computed reactions, easiest found (gas phase, no zero-point energy; reactants and products apart; closed-shell steps only; machine-learned potential)

product, reaction energy, barrier (kcal/mol)

Start: CCCC(F)(CC)C(N)=O
CCCC(F)(CC)C(=N)O	14 ± 1	50 ± 1
C/C=C(/CCC)C(N)=O.F	19 ± 1	58 ± 1
CCCC(F)CC.N=C=O	20 ± 1	96 ± 1
C=C.CCC(C)(F)C(N)=O	26 ± 1	103 ± 2

---

Start: C=C1CCN=N1.OCCPS
C=C1CCNN1.OCCP=S	1 ± 1	16 ± 1
CC1(P(S)CCO)CCN=N1	-30 ± 1	26 ± 1
C[C@]1([C@H](CO)PS)CCN=N1	-23 ± 1	50 ± 2

---

Start: C/C=C(\[SiH3])S.CC1(O)C[SiH2]1
CC[C@]([SiH3])(S)[Si@@H]1C[C@]1(C)O	-31 ± 1	42 ± 1
C[C@H](O[C@]1(C)C[SiH2]1)[C@H]([SiH3])S	-15 ± 1	47 ± 1
C[C@H]([C@@H]([SiH3])S)[Si@@H]1C[C@]1(C)O	-28 ± 1	52 ± 1
CC(O)C[SiH2]C/C=C(\[SiH3])S	-45 ± 1	54 ± 1

---

Start: NB1CCC1=C(O)O
NB1CCC1C(=O)O	-23 ± 1	42 ± 1
NB1CCC1=C=O.O	7 ± 1	47 ± 1

---

Start: CC#C[C@@H]1C[C@H](Br)C1
C=CBr.C=CC#CC	24 ± 1	59 ± 2
Br.CC#CC1C=CC1	27 ± 1	60 ± 1
C=C=C=CCC(C)Br	6 ± 1	75 ± 2

---

Start: CC1(OO)CN1.N#CCCNN
CC1(OOC(=N)CCNN)CN1	-9 ± 1	49 ± 1

---

Start: C=C1C(=C)C1C.CN1CC(F)=N1
C[C@H]1C2=C1C[C@@]1(F)CN(C)N1C2	-23 ± 1	26 ± 1
C=C1C(C)C1(C)[N+]1(C)C=C(F)[N-]1	-2 ± 1	50 ± 2

---

Start: C=C(CNC)C(=O)PC
C=[NH+]C/C(C)=C(/[O-])PC	33 ± 1	38 ± 1
C=C(C)C(=O)PC.C=N	14 ± 1	47 ± 1
C=C(CNC)/C(O)=P\C	10 ± 1	49 ± 1
CNCC1CP(C)C1=O	-5 ± 1	61 ± 1

---

Start: CCCP1C(=O)C1S
CCC/P=C(/O)C=S	-10 ± 1	14 ± 2

---

Start: NC#CCC(O)F
C=C=CN.O=CF	10 ± 1	44 ± 1
F.NC#CCC=O	14 ± 1	47 ± 1
F.NC#C/C=C\O	14 ± 1	53 ± 1
C=C[C]N.O=CF	26 ± 1	58 ± 1
F.NC#C/C=C/O	18 ± 1	58 ± 1
N/C(F)=C1\CC1O	11 ± 1	71 ± 1
N=C=CCC(O)F	-11 ± 1	75 ± 1
CC#CN.O=CF	10 ± 1	89 ± 1

---

Start: CCC(C)([SiH3])C(C)C
CCC([SiH2]C)C(C)C	-11 ± 1	98 ± 2
C=C([SiH3])CC.CCC	20 ± 1	111 ± 1

---

Start: C=C(C)/C(CBr)=C(/C)NCC
CC/N=C(\C)C(CBr)=C(C)C	0 ± 1	27 ± 1
C.C=C(C)C(=C=NCC)CBr	23 ± 1	113 ± 1